Calculated reactions and barriers (gas phase, electronic energies; reactants and products apart)

C[C@@](O)([SiH3])[C@@:1]([C@@H]1C[C@H]1O)([OH:2])[SH:3]>>C[C@@](O)([SiH3])[C:1]([C@@H]1C[C@H]1O)=[S:3].[OH2:2]
broken C1–O2, S3–H4; formed O2–H4
activation energy 40.0 ± 0.8 kcal/mol; reaction energy +6.9 ± 0.8 kcal/mol

C[C@@](O)([SiH3])[C@@:1]([C@@H]1C[C@H]1O)([OH:2])[SH:3]>>C[C@@](O)([SiH3])[C:1]([C@@H]1C[C@H]1O)=[O:2].[SH2:3]
broken C1–S3, O2–H4; formed S3–H4
activation energy 40.3 ± 0.8 kcal/mol; reaction energy +2.0 ± 0.8 kcal/mol

C[C@@:1]([C@@](O)(S)[C@@H]1C[C@H]1O)([OH:2])[SiH3:3]>>C[C@@H:1]([C@@](O)(S)[C@@H]1C[C@H]1O)[SiH2:3][OH:2]
broken C1–O2, Si3–H4; formed C1–H4, O2–Si3
activation energy 55.1 ± 0.8 kcal/mol; reaction energy -44.0 ± 0.8 kcal/mol

O[C@@H]1C[C@H]1[C@](O)(S)[C@:2]([SiH3])([CH3:1])[OH:3]>>O[C@@H]1C[C@H]1[C@](O)(S)[C:2]([SiH3])=[CH2:1].[OH2:3]
broken C1–H4, C2–O3; formed O3–H4
activation energy 63.3 ± 0.8 kcal/mol; reaction energy +11.8 ± 0.8 kcal/mol

C[C@@](O)([SiH3])[C@@](O)(S)[C@@H]1[CH2:1][C@H:2]1[OH:3]>>C[C@@](O)([SiH3])[C@@](O)(S)[C@H]([CH3:1])[CH:2]=[O:3]
broken C1–C2, O3–H4; formed C1–H4
activation energy 71.5 ± 0.8 kcal/mol; reaction energy -14.4 ± 0.8 kcal/mol

---

C/[C:4]([SiH3])=C(/CS)[S:3][S:2][CH3:1]>>C[CH:4]([SiH3])C(CS)=[S:3].[CH2:1]=[S:2]
broken C1–H5, S2–S3; formed C4–H5
activation energy 44.4 ± 0.7 kcal/mol; reaction energy +30.1 ± 0.6 kcal/mol

CSS/[C:1](C[SH:2])=[C:3](\C)[SiH3]>>CSS[C@H:1]1C[S:2][C@@:3]1(C)[SiH3]
broken S2–H4; formed C1–H4, S2–C3
activation energy 56.8 ± 2.1 kcal/mol; reaction energy -1.9 ± 0.7 kcal/mol

---

CO[CH:4]=[CH2:3].Nc1ccc([CH2:1]N=C=S)[cH:2]c1>>CO[C@@H:4]([C@@H:2]1C=C(N)C=C/C1=[CH:1]/N=C=S)[CH3:3]
broken C1–H5; formed C2–C4, H5–C3
activation energy 38.8 ± 1.1 kcal/mol; reaction energy +1.1 ± 1.1 kcal/mol